[R]C1C=CCC1 with silane (addition): calculated barriers for 7 substituents R (gas phase, no zero-point energy; relative to separate molecules; lowest routes found; ±0.6 kcal/mol)

R = dimethylamino: CN(C)C1C=CCC1.[SiH4] → CN(C)[C@@H]1CC[C@@H]([SiH3])C1

barrier, reaction energy (kcal/mol)
R = fluoro, 53.1, -28.2
R = dimethylamino, 52.6, -28.0
R = dihydroxyboryl, 53.0, -25.4
R = methyl, 52.6, -27.2
R = dimethylphosphino, 52.2, -25.1
R = silyl, 51.6, -24.7
R = trimethylsilyl, 51.7, -26.5